Easiest reactions found, calculated (electronic energies, gas phase; products apart; closed-shell steps only; from a machine-learned potential, ±0.6 kcal/mol)

product, barrier, reaction energy (kcal/mol)

Reactions of CCC/C=C(\O)CF
CCCCC(=O)CF	64.0	-8.5  ([1,3] hydrogen shift)
C=CC(=O)CF.CC	67.4	+14.8  (loss of ethane)
CCCC=C=CF.O	90.8	+32.2  (loss of water)
OC1(CF)CCCC1	105.8	-14.6